Easiest reactions found, calculated (gas phase, no zero-point energy; reactants and products apart; closed-shell steps only; from a machine-learned potential)

C[Si](C)(C)C1=CC(=O)C=CC1=O.O=[O+][O-]
1. C[Si](C)(C)C1=CC(=O)[C@@H]2OOO[C@@H]2C1=O; barrier 23 ± 4 kJ/mol; reaction energy -179 ± 4 kJ/mol  ([3+2] cycloaddition)

---

C=C1CC1CC=O
1. C=CC(=C)CC=O; barrier 232 ± 1 kJ/mol; reaction energy -86 ± 1 kJ/mol
2. O[C@@H]1CC2=C[C@@H]2C1; barrier 238 ± 1 kJ/mol; reaction energy +91 ± 1 kJ/mol
3. C=COCC1=CC1; barrier 256 ± 1 kJ/mol; reaction energy +133 ± 1 kJ/mol  ([3,3] sigmatropic shift)
4. C1=C2COCCC12; barrier 269 ± 1 kJ/mol; reaction energy +97 ± 1 kJ/mol
5. C1=C2COC(C1)C2; barrier 333 ± 1 kJ/mol; reaction energy +221 ± 8 kJ/mol
6. C=CC/C=C\C=O; barrier 341 ± 1 kJ/mol; reaction energy -70 ± 1 kJ/mol

---

BC(CC)CCl.C=C1PNC1=O
1. CC[C@@H](BC[C@H]1PNC1=O)CCl; barrier 6 ± 4 kJ/mol; reaction energy -156 ± 4 kJ/mol  (addition)

---

CC(=O)CC(NC(C)=O)C(=O)O
1. CC1=N[C@@H](C(=O)O)C[C@](C)(O)O1; barrier 188 ± 4 kJ/mol; reaction energy +41 ± 4 kJ/mol
2. CC(=O)NC(/C=C(\C)O)C(=O)O; barrier 295 ± 4 kJ/mol; reaction energy +59 ± 4 kJ/mol  ([1,3] hydrogen shift)
3. C=C=O.CC(=O)CC(N)C(=O)O; barrier 329 ± 4 kJ/mol; reaction energy +175 ± 4 kJ/mol  (loss of ketene)
4. CC(=O)CC(NC(C)=O)=C(O)O; barrier 333 ± 4 kJ/mol; reaction energy +71 ± 4 kJ/mol  ([1,3] hydrogen shift)
5. C.CC(=O)CC(N=C=O)C(=O)O; barrier 372 ± 4 kJ/mol; reaction energy +79 ± 4 kJ/mol  (loss of methane)
6. CC(=O)/N=C/C(=O)O.CC(C)=O; barrier 471 ± 4 kJ/mol; reaction energy +152 ± 4 kJ/mol  (loss of acetone)

---

C/C=C(/CNCN)NO
1. C=CC(=N)CNCN.O; barrier 185 ± 9 kJ/mol; reaction energy -109 ± 3 kJ/mol  (loss of water)
2. C/C=C(/CN)NO.C=N; barrier 263 ± 3 kJ/mol; reaction energy +72 ± 3 kJ/mol

---

C=C(OCC)/C(=C/C)C(C)=O
1. C=C.CC=C(C(C)=O)C(C)=O; barrier 206 ± 2 kJ/mol; reaction energy +29 ± 2 kJ/mol  (loss of ethylene)
2. C=C(OCC)C1=C(C)OCC1; barrier 290 ± 2 kJ/mol; reaction energy -7 ± 2 kJ/mol

---

CCC[C@@H](O)NC[C@@H](C)OC
1. CCC/C=N/CC(C)OC.O; barrier 217 ± 3 kJ/mol; reaction energy +37 ± 3 kJ/mol  (loss of water)
2. C=NC(O)CCC.CCOC; barrier 440 ± 3 kJ/mol; reaction energy +87 ± 3 kJ/mol

---

C#[N+][O-].O=C1C=CC(=O)C(c2ccccc2)=C1
1. O=C1C(c2ccccc2)=CC(=O)[C@@H]2C=NO[C@H]12; barrier 41 ± 5 kJ/mol; reaction energy -154 ± 5 kJ/mol  ([3+2] cycloaddition)
2. O=C1C=CC(=O)C([C@@]23C=CC=C[C@@H]2ON=C3)=C1; barrier 99 ± 5 kJ/mol; reaction energy -38 ± 5 kJ/mol  ([3+2] cycloaddition)

---

Nc1ccc(NC(O)C(=O)O)cc1
1. Nc1ccc(N)cc1.O=CC(=O)O; barrier 182 ± 4 kJ/mol; reaction energy +68 ± 4 kJ/mol
2. Nc1ccc(/N=C/C(=O)O)cc1.O; barrier 237 ± 4 kJ/mol; reaction energy +49 ± 4 kJ/mol  (loss of water)
3. Nc1ccc(/N=C\C(=O)O)cc1.O; barrier 260 ± 4 kJ/mol; reaction energy +63 ± 4 kJ/mol  (loss of water)
4. N=C(O)C(=O)O.Nc1ccccc1; barrier 436 ± 9 kJ/mol; reaction energy +26 ± 4 kJ/mol

---

CCC(S)(Cl)C(=O)C#N
1. CCC(=S)C(=O)C#N.Cl; barrier 173 ± 3 kJ/mol; reaction energy +56 ± 3 kJ/mol  (loss of hydrogen chloride)
2. CC[C@@]1(Cl)S[C@]1(O)C#N; barrier 176 ± 3 kJ/mol; reaction energy +25 ± 3 kJ/mol
3. C#N.CCC1(Cl)SC1=O; barrier 238 ± 3 kJ/mol; reaction energy +83 ± 3 kJ/mol  (loss of hydrogen cyanide)
4. CCC(=S)Cl.N=C=C=O; barrier 253 ± 3 kJ/mol; reaction energy +244 ± 3 kJ/mol
5. CCC1(Cl)S[NH+]=C=C1[O-]; barrier 255 ± 3 kJ/mol; reaction energy +155 ± 3 kJ/mol
6. CCC1(Cl)SC(=N)C1=O; barrier 278 ± 3 kJ/mol; reaction energy 0 ± 3 kJ/mol
7. C/C=C(/S)Cl.N=C=C=O; barrier 307 ± 3 kJ/mol; reaction energy +271 ± 3 kJ/mol
8. CC.N#CC(=O)C(=S)Cl; barrier 346 ± 3 kJ/mol; reaction energy +101 ± 3 kJ/mol  (loss of ethane)

---

O=NC(=O)CS.SCC1(Br)CC1
1. O=C(CS)[NH+]([O-])SCC1(Br)CC1; barrier 71 ± 9 kJ/mol; reaction energy -35 ± 9 kJ/mol  (addition)
2. O/N=C(/CS)OSCC1(Br)CC1; barrier 126 ± 9 kJ/mol; reaction energy -60 ± 9 kJ/mol  (addition)
3. O=CCS.O=NSCC1(Br)CC1; barrier 145 ± 9 kJ/mol; reaction energy -25 ± 9 kJ/mol

---

CCCC(O)/C(C)=C/F
1. C/C(=C\O)CF.C=CC; barrier 262 ± 3 kJ/mol; reaction energy +96 ± 3 kJ/mol  (loss of propene)
2. CC/C=C/C(C)=C/F.O; barrier 291 ± 3 kJ/mol; reaction energy +38 ± 3 kJ/mol  (loss of water)
3. CCC[C@@H]1O[C@@]1(C)CF; barrier 303 ± 3 kJ/mol; reaction energy +40 ± 3 kJ/mol
4. C/C=C\F.CCCC=O; barrier 356 ± 3 kJ/mol; reaction energy +64 ± 3 kJ/mol
5. C/C(C=O)=C\F.CCC; barrier 372 ± 3 kJ/mol; reaction energy +43 ± 3 kJ/mol